Easiest reactions found, calculated (gas phase, electronic energies; products apart; from a machine-learned potential, ±0.6 kcal/mol)

**C=C=C(N=C)C(N)=O**
1. C=C1CN=C1C(N)=O; barrier 31 kcal/mol, energy change -10 kcal/mol
2. C#C/C(=N\C)C(N)=O; barrier 43 kcal/mol, energy change -1 kcal/mol
3. C#N.CC#CC(N)=O; barrier 46 kcal/mol, energy change +4 kcal/mol
4. C=C=C(N=C)C(=N)O; barrier 49 kcal/mol, energy change +12 kcal/mol
5. C#[N+]/C(C=C)=C(/N)[O-]; barrier 50 kcal/mol, energy change +11 kcal/mol
6. C=C=C1NCNC1=O; barrier 51 kcal/mol, energy change -6 kcal/mol
7. NC(=O)C1=NCC=C1; barrier 59 kcal/mol, energy change -41 kcal/mol
8. C=NC#CC.N=C=O; barrier 60 kcal/mol, energy change +19 kcal/mol
9. C#C/C(N=C)=C(\[NH3+])[O-]; barrier 63 kcal/mol, energy change +38 kcal/mol
10. C=C=C=NC.N=C=O; barrier 76 kcal/mol, energy change +25 kcal/mol